[1,3] hydrogen shift, calculated (gas phase, electronic energies; closed-shell steps only; from a machine-learned potential, ±3 kJ/mol)

barrier, reaction energy in kJ/mol
- C[C@H]1O[C@]1(C)[C@H](N)S → C[C@H]1O[C@]1(C)[C@H]([NH3+])[S-]: 131, 75
- C=C=C(O)C1C[SiH2]1 → C=CC(=O)C1C[SiH2]1: 174, -124
- C=C(NC)N(CC)C(C)N → CCN(/C(C)=N\C)C(C)N: 217, -12
- CC1C(O)=NC(N)=C1Cl → CC1C(O)=[NH+]C([NH-])=C1Cl: 269, 179
- O=C(CF)/C(O)=C/Cl → OC(=C\Cl)/C(O)=C\F: 290, 63
- CC(C)(S)C(=O)C(N)O → CC(C)(S)/C(O)=C(/N)O: 317, 44